Calculated reaction path (gas phase, no zero-point energy; machine-learned potential, ±0.5 kcal/mol)

CCOCOCc1ccco1 → C=C1CC=CO1.CCOC=O

23
reactant, positions in Å
C 0.4 1.4 0.0
O -0.9 1.2 -0.4
C -1.3 -0.2 -0.6
O -1.2 -0.9 0.6
C -2.1 -0.5 1.6
C 1.4 0.9 -0.9
C 2.3 -0.2 -0.9
C 3.0 -0.2 -2.1
C 2.5 0.9 -2.8
O 1.6 1.5 -2.1
C -2.1 -1.4 2.8
H 0.6 0.9 1.0
H 0.5 2.4 0.2
H -2.3 -0.1 -0.9
H -0.6 -0.7 -1.3
H -1.9 0.6 1.9
H -3.2 -0.5 1.2
H 2.4 -0.9 -0.1
H 3.8 -0.9 -2.4
H 2.8 1.3 -3.8
H -1.1 -1.4 3.2
H -2.3 -2.4 2.5
H -2.8 -1.1 3.6

23
transition state, 55.5 kcal/mol above the reactant
C 0.9 2.3 0.1
O -1.0 1.2 -0.0
C -0.9 0.0 -0.2
O -0.8 -0.9 0.9
C -1.9 -0.9 1.7
C 1.5 1.5 -0.8
C 1.7 0.1 -0.8
C 2.1 -0.2 -2.2
C 2.0 0.9 -2.9
O 1.6 2.0 -2.1
C -1.9 -2.2 2.5
H 0.9 1.9 1.1
H 0.5 3.3 -0.1
H -1.4 -0.4 -1.1
H 0.3 -0.2 -0.7
H -2.0 -0.0 2.3
H -2.8 -0.9 1.0
H 2.0 -0.4 0.1
H 2.4 -1.2 -2.6
H 2.1 1.2 -3.9
H -1.0 -2.2 3.1
H -1.9 -3.0 1.9
H -2.8 -2.2 3.1

23
product, 1.2 kcal/mol relative to the reactant
C 0.9 1.7 1.1
O -2.3 1.6 -1.1
C -1.6 0.6 -1.4
O -1.4 -0.4 -0.5
C -2.1 -0.3 0.7
C 1.4 0.9 0.1
C 2.0 -0.5 0.1
C 2.3 -0.6 -1.3
C 1.9 0.5 -2.0
O 1.4 1.4 -1.2
C -1.9 -1.6 1.5
H 1.0 1.3 2.2
H 0.5 2.7 1.0
H -1.0 0.5 -2.3
H 1.2 -1.2 0.5
H -1.7 0.5 1.3
H -3.2 -0.2 0.5
H 2.8 -0.5 0.8
H 2.7 -1.5 -1.8
H 2.0 0.7 -3.0
H -0.8 -1.7 1.7
H -2.2 -2.5 0.9
H -2.4 -1.6 2.4

Changing bonds at start, saddle and product (Å; atoms numbered as listed): C1-O2 1.42, 2.14, 3.93; C3-H15 1.09, 1.29, 3.83; C7-H15 2.97, 1.43, 1.09


N[C@@]1(F)OC[C@H]2ON21 → F.N=C1OCC2ON12 (loss of hydrogen fluoride)

13
reactant, positions in Å
N 0.1 2.0 -0.4
C -0.1 0.8 0.2
F -0.7 0.9 1.5
O -1.0 0.0 -0.5
C -0.7 -1.3 -0.2
C 0.8 -1.3 0.1
O 1.5 -0.5 -0.8
N 1.1 0.1 0.5
H 0.6 2.7 0.2
H -0.8 2.5 -0.7
H -0.9 -1.9 -1.1
H -1.2 -1.7 0.6
H 1.3 -2.1 0.6

13
transition state, 44.2 kcal/mol above the reactant
N -0.1 2.1 -0.1
C 0.1 0.8 -0.3
F -1.3 0.8 1.5
O -0.8 0.1 -0.9
C -0.6 -1.3 -0.4
C 0.9 -1.2 0.1
O 1.7 -0.7 -0.9
N 1.2 0.2 0.2
H 0.6 2.6 0.3
H -1.0 2.0 0.5
H -0.8 -2.0 -1.1
H -1.2 -1.3 0.5
H 1.3 -1.9 0.8

13
product, 5.1 kcal/mol relative to the reactant
N -0.1 1.9 0.2
C 0.1 0.6 0.1
F -2.5 3.0 0.1
O -0.8 -0.2 -0.3
C -0.3 -1.6 -0.1
C 1.1 -1.4 0.1
O 1.7 -0.7 -1.0
N 1.4 -0.0 0.3
H 0.7 2.3 0.5
H -1.7 2.6 0.1
H -0.6 -2.2 -1.0
H -0.8 -2.0 0.8
H 1.7 -2.1 0.6

Bond lengths, start to saddle to product (Å; atoms in order): N1-H10 1.01, 1.09, 1.74; C2-F3 1.40, 2.18, 3.56; F3-H10 2.67, 1.54, 0.94


C=CCOCOCC1CC1 → C=CC.O=COCC1CC1 (loss of propene)

24
reactant, positions in Å
C 1.4 -0.5 -0.5
O 0.1 -0.7 -1.0
C -0.9 -0.5 -0.1
O -0.9 0.8 0.5
C -1.2 1.8 -0.4
C 1.8 -1.6 0.6
C 2.9 -1.2 1.5
C 1.5 -1.3 2.0
C -2.6 1.8 -0.9
C -2.9 1.7 -2.2
H 2.1 -0.6 -1.4
H 1.5 0.5 -0.1
H -0.8 -1.2 0.8
H -1.8 -0.7 -0.6
H -0.5 1.7 -1.3
H -0.9 2.7 0.1
H 1.7 -2.6 0.2
H 3.6 -2.0 1.8
H 3.4 -0.3 1.4
H 1.1 -0.3 2.2
H 1.2 -2.1 2.6
H -3.3 1.9 -0.2
H -3.9 1.7 -2.5
H -2.1 1.6 -3.0

24
transition state, 45.6 kcal/mol above the reactant
C 1.4 -0.5 -0.7
O 0.0 -0.6 -1.1
C -0.9 -0.3 -0.1
O -0.8 0.7 0.6
C -1.3 2.3 -0.2
C 1.7 -1.5 0.3
C 2.9 -1.3 1.2
C 1.6 -1.2 1.8
C -2.5 2.0 -0.7
C -2.6 1.0 -1.7
H 2.0 -0.6 -1.6
H 1.6 0.5 -0.2
H -1.3 -1.2 0.3
H -1.9 -0.0 -0.9
H -0.5 2.3 -0.9
H -1.2 3.0 0.7
H 1.5 -2.6 0.0
H 3.5 -2.2 1.4
H 3.5 -0.4 1.1
H 1.2 -0.2 2.1
H 1.3 -2.0 2.5
H -3.4 2.1 -0.0
H -3.5 0.5 -2.0
H -1.8 1.0 -2.4

24
product, -14.4 kcal/mol relative to the reactant
C 1.6 -0.6 0.0
O 0.2 -0.7 -0.2
C -0.6 -0.0 0.7
O -0.3 0.6 1.6
C -1.7 2.5 -1.2
C 2.1 -1.7 0.9
C 3.4 -1.4 1.7
C 2.0 -1.6 2.4
C -2.9 1.9 -1.4
C -3.1 0.9 -2.6
H 2.0 -0.6 -1.0
H 1.8 0.4 0.5
H -1.7 -0.2 0.4
H -3.3 -0.1 -2.2
H -0.9 2.4 -1.9
H -1.6 3.2 -0.4
H 2.0 -2.7 0.4
H 4.1 -2.2 1.7
H 3.8 -0.4 1.6
H 1.6 -0.7 2.8
H 1.9 -2.5 2.9
H -3.7 2.0 -0.7
H -4.0 1.2 -3.1
H -2.3 0.9 -3.2

Changing bonds at start, saddle and product (Å; atoms numbered as listed): C3-H14 1.09, 1.30, 3.92; O4-C5 1.43, 1.93, 3.66; C10-H14 3.04, 1.41, 1.09